Isomers, calculated energies in kcal/mol (gas phase, no zero-point energy; best shapes found; machine-learned potential)

C[C@@H](C(=N)C(=O)S)[C@H](C)Cl < C[C@@H](C(=N)C(O)=S)[C@H](C)Cl < C[C@@H](C(=[NH2+])C(=O)[S-])[C@H](C)Cl
0.0, 2.6 ± 0.7, 7.9 ± 0.7

---

C=C1NC=CC=C1Br < C=C1C=C(Br)CC=N1 < C=C1N=CC=CC1Br < C=C1C=CC=CN1Br < Br[C@H]1C2=NC=C[C@@H]1C2
0.0, 4.2 ± 0.6, 6.8 ± 0.6, 25.4 ± 0.6, 68.4 ± 0.6

---

C/C(O)=C/SC=O < CC1=CSC(O)O1 < C/C(=C/S)OC=O < CC(C=S)OC=O < C[C@]1(C=S)O[C@@H]1O
0.0, 1.3 ± 0.5, 2.3 ± 0.5, 2.7 ± 0.5, 27.0 ± 0.5

---

CC(=N)C1=C[C@H]2O[C@H]2SC1=O < CC(=N)C(=C=O)/C=C\OC=S < CC(=N)C1=CC=[O+]C([S-])C1=O
0.0, 6.2 ± 0.8, 32.0 ± 2.2